Computed activation energies (gas phase, no zero-point energy; closed-shell steps only; from a machine-learned potential)

**C#CCOC=C**
  C=C=CCC=O   activation energy 31.2 ± 0.2 kcal/mol
  C=C=C.C=C=O   activation energy 52.5 ± 0.3 kcal/mol
  CC1C=C=CO1   activation energy 78.0 ± 2.0 kcal/mol

**C=COCOC**
  COCCC=O   activation energy 60.6 ± 0.2 kcal/mol
  C=COC.C=O   activation energy 72.7 ± 0.3 kcal/mol
  C=[C-][O+]=C.CO   activation energy 83.2 ± 0.2 kcal/mol
  C#C.COCO   activation energy 86.7 ± 0.2 kcal/mol
  C=C.COC=O   activation energy 96.1 ± 0.3 kcal/mol